Isomers by computed energy, kcal/mol (gas phase, no zero-point energy; best shapes found; machine-learned potential, ±0.6 kcal/mol)

isomer,energy
CC(=[OH+])CCl,0
CCC(=[OH+])Cl,4
C[C+](Cl)CO,26
C=C([OH2+])CCl,26
C/C([OH2+])=C\Cl,30

---

isomer,energy
C=C(C)C(C)([SiH2]Cl)B(C)O,0
CB1OC[C@@H](C)[C@@](C)(Cl)[SiH2]1,39
CB1OC[C@@H](C)[C@](C)(Cl)[SiH2]1,39
C=C(C)C(C)(Cl)[SiH2]B(C)O,43

---

isomer,energy
C/C(O)=C/C(N)=O,0
CC(O)=C=C(N)O,50
CC([O-])=C=C([NH3+])O,79

---

isomer,energy
CO[C@@](C)(C(=N)F)[C@@H](O)C=O,0
CO[C@@]1(C)C(F)=NOC[C@@H]1O,35
COC(C)/C(F)=N\OCC=O,47
CO/N=C(/F)C(C)(C=O)OC,48